Isomers by computed energy, kcal/mol (gas phase, no zero-point energy; best shapes found; from a machine-learned potential, ±0.5 kcal/mol)

isomer,energy
CC1C[S+]1C,0.0
C[S+]1CCC1,0.9
CC/C=[S+]/C,3.7
C=[S+]C(C)C,10.6
C=[S+]CCC,13.5

isomer,energy
CC(C)C1=C(O)CCC1C,0.0
CCC(C)C(=C=O)C(C)C,11.7
CC(C)[C@H]1[C@@]2(C)CC[C@@]12O,30.9
CC(C)[C@@H]1[C@@]2(C)CC[C@@]12O,31.4

isomer,energy
CC(=N)N(N)C=N,0.0
C/C(N)=N\C=N\N,1.3
CC1(N)N=CN1N,21.4

isomer,energy
BC(C=O)CCO,0.0
OCCCC1=[O+][BH2-]1,2.6
[BH3-]C(C#[O+])CCO,14.5

isomer,energy
C=CCBCl,0.0
BC/C=C\Cl,37.0
BC/C=C/Cl,37.0
ClCC1BC1,47.1

isomer,energy
CC[C@H](C)[C@@](C)(F)S,0.0
CC[C@](C)(S)[C@H](C)F,0.2
CC[C@H](C)[C@@H](F)CS,3.6

isomer,energy
CC1(Br)CSCC1=O,0.0
C=C(C)CSC(=O)Br,8.6
CC1(C(=O)Br)CSC1,9.3
CCC1(C(=O)Br)CS1,9.4
CC(C)(C=S)C(=O)Br,12.4
CC(=C=O)CSCBr,23.9

isomer,energy
NCC1=C(O)CCCO1,0.0
C=CC/C(O)=C(\O)CN,12.7
CCCOC(=C=O)CN,28.3

isomer,energy
C[C@H]1CCS[C@@H]1C,0.0
C=C[C@H](C)[C@@H](C)S,20.0
C=CC(C)CCS,21.3

isomer,energy
C=N/C(C)=C(\O)C(N)=S,0.0
C=C1NCSC(N)=C1O,3.6
C=NC(=C)/C(O)=C(/N)S,22.2
C=NC1=C(O)C(N)(S)C1,27.8
C=NC(=C)/C(O)=C(/[NH3+])[S-],36.8